Partners for N#Cc1ccc(C(F)(F)F)cc1: lowest computed barriers found (electronic energies, gas phase; relative to the pair in contact; products in contact; machine-learned potential, ±1 kcal/mol)

fluoride: N#CC1=CC(F)C(C(F)(F)F)=C[CH-]1, barrier 8 kcal/mol, ΔE 5 kcal/mol
methoxide: CO.N#Cc1c[c-]c(C(F)(F)F)cc1, barrier 2 kcal/mol, ΔE -3 kcal/mol
acetaldehyde enolate: N#CC1=CC(CC=O)C(C(F)(F)F)=C[CH-]1, barrier 9 kcal/mol, ΔE -3 kcal/mol
azide ion: FC(F)(F)c1ccc(-c2nn[n-]n2)cc1, barrier 21 kcal/mol, ΔE -30 kcal/mol
hydroperoxide ion: N#Cc1c[c-]c(C(F)(F)F)cc1.OO, barrier 3 kcal/mol, ΔE 0 kcal/mol
bromide: N#C[C-]1C=CC(F)(C(F)(F)Br)C=C1, barrier 45 kcal/mol, ΔE 41 kcal/mol